Computed reactant, transition state and product (gas phase, electronic energies; ±0.02 eV)

C=CC(/C=C/C)(CP)OC → C/C=C(/C=C/C)CP.C=O (loss of formaldehyde)

Reactant (Å):
C -0.151 -2.715 -0.570
C -0.219 -1.451 -0.983
C 0.286 -0.224 -0.259
C -0.637 0.933 -0.558
C -0.897 1.963 0.244
C -1.762 3.122 -0.137
C 0.553 -0.436 1.231
P -0.820 -0.812 2.421
O 1.510 0.190 -0.916
C 2.611 -0.693 -0.821
H -0.499 -3.519 -1.203
H 0.239 -2.990 0.400
H -0.613 -1.244 -1.973
H -1.055 0.931 -1.560
H -0.471 1.991 1.240
H -2.141 3.012 -1.151
H -2.611 3.212 0.541
H -1.205 4.057 -0.077
H 1.062 0.453 1.610
H 1.267 -1.253 1.358
H -1.356 -1.943 1.774
H -1.809 0.047 1.902
H 2.333 -1.725 -1.043
H 3.331 -0.355 -1.561
H 3.078 -0.653 0.166

Transition state (Å), 1.66 eV above it:
C 0.486 -2.536 -0.700
C -0.266 -1.384 -0.903
C -0.119 -0.270 -0.077
C -0.791 0.961 -0.494
C -0.956 2.057 0.254
C -1.628 3.300 -0.231
C 0.319 -0.409 1.348
P -1.008 -0.917 2.550
O 1.737 0.172 -0.802
C 2.536 -0.853 -0.866
H 0.462 -3.321 -1.444
H 0.713 -2.873 0.303
H -0.687 -1.210 -1.886
H -1.161 0.963 -1.513
H -0.587 2.076 1.273
H -1.978 3.183 -1.255
H -2.480 3.555 0.400
H -0.940 4.146 -0.197
H 0.746 0.527 1.700
H 1.113 -1.148 1.442
H -1.453 -2.056 1.842
H -2.040 -0.099 2.043
H 1.799 -1.906 -0.891
H 3.042 -1.008 -1.825
H 3.170 -1.055 0.008

Product (Å), at -0.23 eV:
C 0.580 -2.926 -0.440
C -0.003 -1.603 -0.813
C -0.140 -0.517 -0.024
C -0.785 0.673 -0.585
C -0.957 1.850 0.029
C -1.618 3.029 -0.605
C 0.319 -0.480 1.401
P -0.984 -0.879 2.667
O 2.779 1.348 0.122
C 2.636 0.601 -0.813
H -0.181 -3.705 -0.505
H 0.983 -2.942 0.570
H -0.388 -1.525 -1.825
H -1.149 0.567 -1.603
H -0.603 1.984 1.046
H -1.928 2.806 -1.624
H -2.500 3.335 -0.038
H -0.944 3.887 -0.629
H 0.718 0.503 1.651
H 1.137 -1.179 1.575
H -1.431 -2.083 2.076
H -2.027 -0.119 2.092
H 1.379 -3.210 -1.127
H 2.162 0.928 -1.751
H 2.971 -0.447 -0.773

Bond lengths, start to saddle to product (Å; atoms in order): C3-O9 1.45, 2.04, 3.47; C10-H23 1.09, 1.29, 4.03; C1-H23 2.72, 1.47, 1.09


N=CC(=O)CC=S → C=CSNC=C=O ([3,3] sigmatropic shift)

Reactant (Å):
N 0.353 0.080 -2.666
C -0.217 -0.018 -1.537
C 0.529 -0.446 -0.293
O 1.720 -0.643 -0.329
C -0.284 -0.577 0.983
C -0.463 0.794 1.570
S -1.830 1.647 1.534
H 1.342 -0.162 -2.551
H -1.278 0.202 -1.444
H 0.279 -1.209 1.668
H -1.258 -1.012 0.765
H 0.436 1.221 2.011

Transition state (Å), 1.68 eV above it:
N -0.275 1.050 -1.482
C -0.314 -0.282 -1.496
C 0.563 -1.048 -0.698
O 1.503 -1.732 -0.591
C -0.273 -0.534 1.212
C -0.115 0.839 1.190
S -1.146 1.784 0.252
H 0.659 1.401 -1.293
H -1.260 -0.764 -1.713
H 0.427 -1.155 1.755
H -1.256 -0.948 1.032
H 0.817 1.267 1.543

Product (Å), at +1.02 eV:
N -0.282 1.119 -1.359
C -0.130 -0.173 -1.936
C 0.830 -0.990 -1.532
O 1.706 -1.677 -1.199
C -0.606 -0.418 2.160
C -0.101 0.418 1.252
S -1.118 1.277 0.107
H 0.534 1.706 -1.415
H -0.824 -0.522 -2.683
H 0.023 -0.859 2.918
H -1.659 -0.660 2.169
H 0.958 0.656 1.229

Changing bonds at start, saddle and product (Å; atoms numbered as listed): C3-C5 1.52, 2.15, 4.00; N1-S7 4.99, 2.07, 1.69


CC(=O)OC(O)S → CC(=O)O.O=CS (loss of acetic acid)

Reactant (Å):
C 0.202 2.026 0.917
C 0.079 0.979 -0.141
O 0.182 1.166 -1.331
O -0.149 -0.237 0.391
C -0.299 -1.286 -0.590
O 0.882 -1.494 -1.269
S -0.810 -2.774 0.256
H 0.284 3.003 0.454
H -0.658 1.987 1.581
H 1.090 1.824 1.513
H -1.113 -0.993 -1.255
H 1.016 -0.704 -1.810
H 0.374 -2.959 0.851

Transition state (Å), 0.75 eV above it:
C 0.207 2.122 0.878
C 0.168 0.895 0.024
O 0.750 0.927 -1.105
O -0.425 -0.130 0.477
C -0.403 -1.525 -0.715
O 0.715 -1.421 -1.323
S -0.717 -2.950 0.263
H 0.230 3.007 0.248
H -0.642 2.141 1.553
H 1.124 2.094 1.466
H -1.319 -1.151 -1.173
H 0.813 -0.234 -1.434
H 0.580 -3.238 0.411

Product (Å), at -0.28 eV:
C 0.025 2.771 0.477
C 0.002 1.297 0.206
O 1.099 0.888 -0.430
O -0.902 0.555 0.519
C -0.171 -2.323 -0.308
O 0.837 -1.849 -0.785
S -0.570 -4.028 -0.329
H 0.010 3.307 -0.469
H -0.834 3.049 1.075
H 0.948 3.034 0.989
H -0.926 -1.702 0.188
H 1.021 -0.078 -0.581
H 0.543 -4.384 -0.984

Bond lengths, start to saddle to product (Å; atoms in order): O4-C5 1.44, 1.84, 3.08; O6-H12 0.97, 1.20, 1.79; O3-H12 2.10, 1.21, 0.98